[1,3] hydrogen shift: 24 computed examples (gas phase, no zero-point energy; closed-shell steps only; from a machine-learned potential)

(barrier; kcal/mol)
C=CC(C)/C(N)=N/SC → C=C/C(C)=C(\N)NSC: 60 ± 1
CS(=O)(=O)[C@@H]1CC[C@@H]([SiH3])CC1 → C=S(=O)(O)C1CCC([SiH3])CC1: 66 ± 1
O=CC(CO)C(=O)CO → O=CC(CO)/C(O)=C\O: 70 ± 1
C=C/C=C(/N)C#CCl → C=CCC(=N)C#CCl: 66 ± 1
CS(=O)(=O)C1CCCCC1 → C=S(=O)(O)C1CCCCC1: 62 ± 1
C=C1NCC(=O)C1=O → CC1=NCC(=O)C1=O: 67 ± 1
CC#CC(C)(S)C(C)=N → C=C(N)C(C)(S)C#CC: 68 ± 1
CS(=O)(=O)[C@@H]1CC[C@@H]([SiH3])CC1 → CS(=O)(O)=C1CCC([SiH3])CC1: 71 ± 1
N=C1CC(=O)CCN1 → NC1=NCCC(=O)C1: 44 ± 1
CCC#CC(C)=C=C(C)[SiH3] → C=C(C#CCC)/C=C(/C)[SiH3]: 69 ± 1
CC1C(=O)N=C=C1CCN → CC1=C(O)N=C=C1CCN: 72 ± 2
NC(=O)[C@@H]1CC[C@H](N)CC1 → NC(O)=C1CCC(N)CC1: 74 ± 1
O=[N+]([O-])[C@@H]1CC[C@H](C(F)F)CC1 → [O-][N+](O)=C1CCC(C(F)F)CC1: 68 ± 1
C=C([SiH3])C(F)=C=CN → C=C([SiH3])/C(F)=C/C=N: 48 ± 1
C/N=C(\CF)C(C)C(C)=O → CN/C(CF)=C(/C)C(C)=O: 54 ± 1
C=C(O)[C@]1(F)O[C@H]1C → CC(=O)[C@]1(F)O[C@H]1C: 62 ± 1
CC(=O)C(S)N(C)C → CC(=O)C([S-])[NH+](C)C: 29 ± 1
CC[C@H]1O[C@@H]1/N=C(/O)Cl → CC[C@H]1O[C@@H]1NC(=O)Cl: 35 ± 1
CS[C@@H]1CC[C@@H](S(C)(=O)=O)CC1 → CSC1CCC(=S(C)(=O)O)CC1: 70 ± 1
CCCCC(N)CO → CCCCC([NH3+])[CH-]O: 76 ± 1
C=C1CN=C=C(N)C1 → C=C1CN=CC(=N)C1: 29 ± 1
CC[C@@H]1CC[C@@H](N)CC1 → CC[C@H]1C[CH-][C@H]([NH3+])CC1: 81 ± 1
CC1=N[C@H](S)[SiH2][C@@H]1S → CC1=[NH+][C@H]([S-])[SiH2][C@@H]1S: 32 ± 1
C=CNC(CC)CN → C/C=N/C(CC)CN: 65 ± 1